Isomers by computed energy, kcal/mol (gas phase, electronic energies; best shapes found; machine-learned potential, ±0.5 kcal/mol)

| isomer | energy |
|---|---|
| CCC(C#N)CO | 0.0 |
| CCCC(O)C#N | 2.6 |
| CCC1COC1=N | 13.3 |